[1,3] shift of a group: 5 computed examples (gas phase, no zero-point energy; closed-shell steps only; from a machine-learned potential, ±2 kJ/mol)

reaction energy, barrier in kJ/mol
- C=NC(C)(Cl)SC → CS/C(C)=N/CCl: -26, 117
- CC(C)=C1CC1Cl → CC(C)(Cl)C1=CC1: 55, 241
- N#COCC(O)C=S → O=C=NCC(O)C=S: -114, 275
- C#C[C@]1(OC)C[C@H]1Cl → COC=C=C1CC1Cl: 25, 310
- CCN=C=C(C)CCl → C=N/C(C)=C(/C)CCl: -27, 380